Computed reactions, easiest found (gas phase, electronic energies; products apart; closed-shell steps only)

# NCCC(=O)OC(=O)CS

| product | barrier (kJ/mol) | reaction energy (kJ/mol) | kind |
|---|---|---|---|
| NCCC(=O)OC1(O)CS1 | 166 ± 3 | 49 ± 3 |  |
| C=C(O)OC(=O)CS.C=N | 187 ± 3 | 177 ± 3 |  |
| C=N.CC(=O)OC(=O)CS | 435 ± 3 | 87 ± 3 |  |

# C=C(C)CC(=O)OC(=O)CC1CO1

| product | barrier (kJ/mol) | reaction energy (kJ/mol) | kind |
|---|---|---|---|
| C=C(C)CC(=O)OC(=O)/C=C/CO | 232 ± 2 | -45 ± 2 |  |
| C=C(C)CC(=O)OC(=O)CC(C)=O | 260 ± 9 | -114 ± 2 |  |
| C=C(C)CC(=O)OC(=O)CCC=O | 266 ± 9 | -101 ± 2 |  |
| C=C(O)OC(=O)CC1CO1.C=C=C | 334 ± 2 | 228 ± 2 |  |

# CN(C)CC(=O)OC(=O)CS(C)(=O)=O

| product | barrier (kJ/mol) | reaction energy (kJ/mol) | kind |
|---|---|---|---|
| CN(C)CC(=O)OC(=O)C=S(C)(=O)O | 229 ± 4 | 128 ± 4 | [1,3] hydrogen shift |
| C=S(=O)(O)CC(=O)OC(=O)CN(C)C | 275 ± 4 | 203 ± 4 | [1,3] hydrogen shift |
| C=S(C)(=O)OC1(CN(C)C)OC(=O)O1 | 308 ± 4 | 227 ± 4 |  |

# CS(=O)CC(=O)OC(=O)CCc1ccccc1

| product | barrier (kJ/mol) | reaction energy (kJ/mol) | kind |
|---|---|---|---|
| C[S+](O)/C=C(/[O-])OC(=O)CCc1ccccc1 | 199 ± 5 | 55 ± 5 | [1,3] hydrogen shift |
| [CH2-][S+](O)CC(=O)OC(=O)CCc1ccccc1 | 221 ± 5 | 124 ± 5 | [1,3] hydrogen shift |
| CS(=O)/C=C(\O)OC(=O)CCc1ccccc1 | 298 ± 5 | 47 ± 5 | [1,3] hydrogen shift |